Isomers, calculated energies in kcal/mol (gas phase, no zero-point energy; best shapes found; ±0.6 kcal/mol)

isomer,energy
CC(=O)C(=C=S)CN,0.0
CC(=O)C#CSCN,18.2
CC1(O)NCC1=C=S,23.1
NC/C(C=S)=C1/CO1,34.4

---

isomer,energy
CC1=CSC(=O)C1,0.0
C=C1CC(O)=CS1,23.1
CC1=CC(=O)C1S,28.8
C[C@]12CC(=O)[C@H]1S2,28.8
C=C(C)SC=C=O,32.9
C=C1CC(=O)C1S,35.1

---

isomer,energy
C=C1CN=C(Cl)C(O)C1,0.0
O[C@H]1C[C@@H]2C[C@@H]2N=C1Cl,7.5
C=C(CC=O)C/N=C/Cl,15.0
C=C(C)C/N=C(/Cl)C=O,16.9
C=C1CN(/C(Cl)=C\O)C1,33.7

---

isomer,energy
CC1CCNC(C)(C)O1,0.0
CC(C)=NCCC(C)O,7.9
C=CCCNC(C)(C)O,16.4
C=NC(C)(C)OC(C)C,19.5
C=COC(C)(C)NCC,21.7

---

isomer,energy
C=CS[C@@H](C)O[C@@H](C)C(=O)F,0.0
C=CS[C@@H](C)O[C@@H](F)C(C)=O,10.2
CC1=C(F)O[C@H](C)S[C@@H](C)O1,12.0

---

isomer,energy
C=CCC(C)(O)CF,0.0
C/C(=C\C(C)O)CF,1.3
C=C(CF)CC(C)O,1.5
C[C@H]1C[C@@](C)(CF)O1,4.3
C[C@H]1[CH-][C@@](C)(CF)[OH+]1,90.0